Lowest calculated barriers found (gas phase, electronic energies; relative to separate molecules; ±0.5 kcal/mol)

Reactions of O=C=NCC1CCC1.P
  O/C(P)=N/CC1CCC1   activation energy 52.5 kcal/mol, reaction energy -3.1 kcal/mol
  O=CN(P)CC1CCC1   activation energy 54.9 kcal/mol, reaction energy -16.3 kcal/mol
  O=C(P)NCC1CCC1   activation energy 55.4 kcal/mol, reaction energy -16.1 kcal/mol
  PO/C=N/CC1CCC1   activation energy 64.9 kcal/mol, reaction energy -5.3 kcal/mol

Reactions of O=C=NC[N+](=O)[O-].P
  O=C=NCN1O[PH3]O1   activation energy 27.1 kcal/mol, reaction energy -4.5 kcal/mol
  O=C=NCN(O)OP   activation energy 36.6 kcal/mol, reaction energy -11.0 kcal/mol
  O=C(P)NC[N+](=O)[O-]   activation energy 40.3 kcal/mol, reaction energy -17.9 kcal/mol

Reactions of O=C=NCF.P
  O=C(P)NCF   activation energy 42.4 kcal/mol, reaction energy -15.9 kcal/mol
  O/C(P)=N/CF   activation energy 50.4 kcal/mol, reaction energy -4.5 kcal/mol
  O=CN(P)CF   activation energy 55.2 kcal/mol, reaction energy -18.3 kcal/mol
  FC/N=C/OP   activation energy 64.4 kcal/mol, reaction energy -7.5 kcal/mol

Reactions of N#CCN=C=O.P
  N#CC/N=C(/O)P   activation energy 46.2 kcal/mol, reaction energy -6.3 kcal/mol
  N#CCNC(=O)P   activation energy 51.5 kcal/mol, reaction energy -17.6 kcal/mol
  N#CCN(P)C=O   activation energy 53.8 kcal/mol, reaction energy -20.1 kcal/mol
  N#CC/N=C/OP   activation energy 63.2 kcal/mol, reaction energy -7.5 kcal/mol